Calculated reactions (gas phase, no zero-point energy; relative to separate molecules; closed-shell steps only; from a machine-learned potential)

reactant: CB(C[NH:3]C)[CH2:2][CH3:1]
product: C[B-](C[NH+:3](C)[CH3:1])=[CH2:2]
bonds: broken C1–C2; formed C1–N3
barrier: 85.3 ± 0.6 kcal/mol

---

reactant: CC1([SiH3])[CH:3]=[CH:4]1.SC(Cl)C([CH3:1])=[S:2]
product: C[C@@]1([SiH3])[C@H:3]([S:2]C([C@H](S)Cl)=[CH2:1])[CH2:4]1
bonds: broken C1–H5; formed S2–C3, H5–C4
barrier: 15.0 ± 0.8 kcal/mol

reactant: CC(=S)C(Cl)[SH:1].CC1([SiH3])[CH:2]=[CH:3]1
product: CC(=S)[C@@H](Cl)[S:1][C@H:3]1[C@@](C)([SiH3])[CH2:2]1
bonds: broken S1–H4; formed S1–C3, H4–C2
barrier: 36.0 ± 2.1 kcal/mol

reactant: CC1([SiH3:3])C=C1.C[C:1](C(S)Cl)=[S:2]
product: CC1([SiH2:3][C@@:1](C)([C@@H](S)Cl)[SH:2])C=C1
bonds: broken Si3–H4; formed C1–Si3, S2–H4
barrier: 44.0 ± 0.8 kcal/mol

reactant: CC(=S)C(Cl)[SH:1].CC1([SiH3])[CH:2]=[CH:3]1
product: CC(=S)[C@H](Cl)[S:1][C@H:2]1[C@@](C)([SiH3])[CH2:3]1
bonds: broken S1–H4; formed S1–C2, H4–C3
barrier: 53.8 ± 0.8 kcal/mol